Loss of methanol, calculated barrier (electronic energies, gas phase; closed-shell steps only; machine-learned potential, ±0.6 kcal/mol)

barrier in kcal/mol
- C=NCC(F)(S)OC → C=NCC(F)=S.CO: 40.4
- COC(N)(N)ON → CO.N=C(N)ON: 41.4
- CC[C@@](C)(F)[C@@](C)(O)OC → CCC(C)(F)C(C)=O.CO: 44.0
- CNC([SiH3])(CN)OC → C/N=C(\[SiH3])CN.CO: 48.8
- CO[C@@]1(N)CC[C@H](C)[C@H]1C → CO.C[C@H]1CCC(=N)[C@@H]1C: 51.8
- CO[C@@](N)(S)[C@H](C)S → C/C(S)=C(/N)S.CO: 59.3
- C#C[C@@H](C)[C@@H](CN)OC → C#C/C(C)=C\CN.CO: 64.9
- COC1CC(N)=C1C → CC1=CCC1=N.CO: 68.1
- CO[C@@H](C)[C@H](F)S → C/C=C(\F)S.CO: 72.8
- CO[C@@H](C)[C@H](F)S → C=CC(F)S.CO: 73.4
- CCSC(O)(CC)CO → CCSC(=O)CC.CO: 85.1
- COCC(C)(N)CO → CC(=N)CCO.CO: 89.2